[N-]=[N+]=Cc1ccco1 with 5 partners: lowest calculated barriers found (electronic energies, gas phase; relative to separate molecules; ±4 kJ/mol)

| partner | products | barrier (kJ/mol) | reaction energy (kJ/mol) |
|---|---|---|---|
| methanethiol | CSC(N=N)c1ccco1 | 121 | -57 |
| trimethylphosphine | CP(C)(C)=N/N=C/c1ccco1 | 49 | -100 |
| 2-methoxybutadiene | C=C[C@@]1(OC)CN=N[C@@H]1c1ccco1 | 93 | -100 |
| trimethylamine | CN(C)CN/N=C\c1ccco1 | 179 | -89 |
| methyl azide | CN1N=N[C@@H]2C=C(C=[N+]=[N-])O[C@@H]21 | 99 | -76 |